Calculated relative energies of isomers, kJ/mol (gas phase, no zero-point energy; best shapes found; from a machine-learned potential)

CC#Cc1ccn[nH]1 < CC#CC1C=CN=N1 < C=C=C=C1CC=NN1 < CC#Cc1c[c-][nH+][nH]1
0, 142 ± 2, 152 ± 2, 210 ± 2

NC(=O)CC/N=C(\O)F < NC1CCN(C(=O)F)O1 < N=CCCN(O)C(=O)F < N/C=C/CN(O)C(=O)F
0, 175 ± 3, 218 ± 3, 225 ± 3

O=C(O)c1cc(CF)n[nH]1 < O=C(O)c1cc(CF)[nH]n1 < O=C(O)C1C=C(CF)N=N1 < O=C(O)C1=C/C(=C\F)NN1
0, 10 ± 3, 142 ± 3, 156 ± 3

N=C(SN=S)C(=O)CN1CS1 < O=C(CN1CS1)C(=S)NN=S < O=C(CN1CS1)C(=S)/N=N/S < O=C(CN1CS1)/C(S)=N\N=S
0, 11 ± 9, 49 ± 9, 68 ± 9

CC(C)(C#N)C(C)(N)CBr < CC1(CBr)NC(=N)C1(C)C < CC1(C)C(=N)[C@H](Br)[C@]1(C)N < C[C@@](N)(CBr)[C@@]1(C)CC1=N < CC1(C)[C]NCC1(N)CBr < CC(C)(C#N)C(C)([NH3+])[CH-]Br
0, 45 ± 3, 71 ± 3, 157 ± 3, 163 ± 3, 265 ± 3

C/C=C/c1cc[nH]n1 < C=CCc1cc[nH]n1 < c1cc(C2CC2)n[nH]1 < c1cc(C2CC2)[nH]n1 < CC/C=C1/C=CN=N1 ≈ CC/C=C1\C=CN=N1 < C=C/C=C1/C=CNN1 < [C-]1=CC(C2CC2)=N[NH2+]1
0, 21 ± 2, 40 ± 2, 43 ± 2, 102 ± 2, 102 ± 2, 133 ± 2, 324 ± 2

Fc1ccc(-c2cc(S)[nH]n2)cc1 < Fc1ccc(C2=NNC(=S)C2)cc1 < Fc1ccc(C2=N[NH2+]C([S-])=C2)cc1
0, 22 ± 4, 119 ± 4

CC1(C)SCC1SSCBr < C/C(=C/CS)CSSCBr < C=C(C)C(CS)SSCBr
0, 16 ± 3, 23 ± 3

C/C=C/CC(F)(F)C(C)=O < C=CCCC(F)(F)C(C)=O < CC/C=C\C(F)(F)C(C)=O < CC(=O)C(F)(F)CC1CC1
0, 9 ± 3, 20 ± 3, 32 ± 3

CC(C)c1cc(N)n[nH]1 < CC(C)c1cc(N)[nH]n1 < CC(C)C1=NNC(=N)C1 < CC(C)=C1C=C(N)NN1 < CC(C)C1=CC(N)N=N1 < CC(C)C1=N[NH2+]C([NH-])=C1 < CC(C)c1cc([NH3+])n[n-]1
0, 9 ± 3, 59 ± 3, 122 ± 3, 126 ± 3, 171 ± 3, 179 ± 3